[1,3] shift of a group, calculated barrier (electronic energies, gas phase; closed-shell steps only; machine-learned potential)

barrier in kJ/mol
- CC1CN=CCN1 → C=N[C@H]1CN[C@H]1C: 326 ± 9
- CCN(C=O)C(=O)Cl → CC/N=C/OC(=O)Cl: 185 ± 2
- CC#CN(S)COC → COCN=C=C(C)S: 200 ± 9
- C[C@]1(N=C=O)C[C@@H]1Br → CC1=NC(=O)C(Br)C1: 237 ± 2
- C[C@H]1O[C@H]1C1=C=NSC1 → C[C@H]1O[C@H]1[C@]1(C#N)CS1: 28 ± 9
- CCN(C=O)C(=O)Cl → CCO/C=N/C(=O)Cl: 279 ± 2
- NS(=O)(=O)C[SiH3] → C=S(N)(=O)O[SiH3]: 137 ± 2
- CCN(C=O)C(=O)Cl → CCO/C(Cl)=N/C=O: 325 ± 2
- NN1CCCN=C=C1Cl → N/N=C(\Cl)C1=NCCC1: 198 ± 9
- CO/C(Br)=C/NO → COC(O)(Br)C=N: 169 ± 2
- ClCC1=CS1 → C=C1SC1Cl: 180 ± 8
- C#COCOC(C)(C)Cl → CC(C)(Cl)OCC=C=O: 193 ± 3
- C=N[SiH2]C(P)N=O → C=N[SiH2]/C=N/OP: 154 ± 2
- C/C(N)=C1\CCC(=O)SC1=O → C/C(N)=C1\CCC(=O)OC1=S: 272 ± 3
- CO/N=C(\CN)OC → CON(C)C(=O)CN: 245 ± 2